Substituent effects on [R]C=C with vinyl alcohol (addition), computed (gas phase, no zero-point energy; relative to separate molecules; lowest routes found)

R = isopropyl: C=CC(C)C.C=CO → CC(C)CCCC=O

| R | barrier (kcal/mol) | reaction energy (kcal/mol) |
|---|---|---|
| bromo | 27.7 ± 0.4 | -36.3 ± 0.4 |
| trifluoromethoxy | 32.6 ± 0.7 | -33.6 ± 0.7 |
| isopropyl | 28.8 ± 0.3 | -31.7 ± 0.3 |
| H | 27.2 ± 0.2 | -34.8 ± 0.2 |
| vinyl | 29.8 ± 0.3 | -29.1 ± 0.3 |
| carbamoyl | 22.6 ± 0.6 | -32.9 ± 0.6 |
| 2-hydroxyethyl | 30.6 ± 0.3 | -30.6 ± 0.3 |